Calculated reactions and barriers (gas phase, no zero-point energy; from a machine-learned potential)

N#CC#[C:1][O:2][C:3]C1=CC1>>N#CC#[C:1][C:3](C1=CC1)=[O:2]
broken C1-O2; formed C1-C3
barrier 24.3 ± 2.1 kcal/mol; reaction energy -74.5 ± 0.6 kcal/mol